[1,4] hydrogen shift, calculated reaction energy (gas phase, no zero-point energy; closed-shell steps only; ±0.6 kcal/mol)

reaction energy in kcal/mol
C[C@H]1CC(F)=C=N[C@@H]1O>>C[C@H]1C[C@H](F)[C]N=C1O  -0.1
O=C1CC=C(O)CN1>>OC1=CCC(O)=[NH+][CH-]1  51.5
C#C/C(Br)=C/O>>C=C=C(Br)[C]O  41.0
CCC1(C)CC(SN)=N1>>CCC1(C)CC(=S=N)N1  23.9
O=C1SC(Cl)N1O>>[O-][N+]1=C(O)SC1Cl  26.8
C=C=C(NC)N(C)C>>C=C[C-](NC)[N+](=C)C  9.6